Calculated reaction path (gas phase, no zero-point energy; machine-learned potential, ±1.7 kJ/mol)

C=COC/C=C/OC(C)=O → C=CC(CC=O)OC(C)=O ([3,3] sigmatropic shift)

Start (Å)
C 0.638 -0.498 -0.496
C 1.123 0.224 0.507
C 1.482 1.662 0.326
O 0.716 2.515 1.175
C -0.591 2.631 0.818
C -1.486 3.232 1.597
O 0.330 -1.826 -0.302
C -0.316 -2.461 -1.323
C -0.521 -3.905 -0.991
O -0.645 -1.915 -2.339
H 0.462 -0.128 -1.495
H 1.247 -0.216 1.488
H 1.351 1.959 -0.718
H 2.516 1.847 0.608
H -0.851 2.220 -0.151
H -2.501 3.330 1.249
H -1.217 3.629 2.562
H -1.230 -4.335 -1.689
H 0.433 -4.423 -1.074
H -0.872 -4.013 0.032

Saddle point (Å), 123 kJ/mol above the start
C 0.590 -0.152 -0.296
C 1.701 0.276 0.401
C 2.288 1.482 0.049
O 0.986 2.770 0.670
C -0.109 2.463 0.079
C -0.889 1.395 0.467
O -0.015 -1.312 0.134
C -1.069 -1.767 -0.605
C -1.582 -3.053 -0.038
O -1.491 -1.194 -1.570
H 0.395 0.107 -1.324
H 1.894 -0.159 1.373
H 2.232 1.828 -0.973
H 3.115 1.866 0.624
H -0.327 2.938 -0.885
H -1.800 1.173 -0.073
H -0.767 0.979 1.456
H -2.523 -3.305 -0.514
H -0.853 -3.839 -0.229
H -1.703 -2.967 1.038

Product (Å), -75 kJ/mol from the start
C 0.290 0.233 -0.038
C 1.694 0.281 0.467
C 2.717 0.677 -0.286
O -0.001 3.520 1.064
C -0.277 2.643 0.283
C -0.616 1.232 0.677
O -0.196 -1.105 0.202
C -1.197 -1.512 -0.605
C -1.582 -2.930 -0.312
O -1.692 -0.815 -1.453
H 0.267 0.416 -1.112
H 1.842 0.007 1.505
H 2.575 0.954 -1.321
H 3.718 0.741 0.114
H -0.298 2.849 -0.803
H -1.645 1.039 0.365
H -0.536 1.129 1.757
H -2.446 -3.195 -0.910
H -0.748 -3.584 -0.556
H -1.799 -3.050 0.746

Changing bonds at start, saddle and product (Å; atoms numbered as listed): C3–O4 1.43, 1.93, 4.16; C1–C6 4.77, 2.27, 1.53